Calculated reactions, lowest barriers found (gas phase, electronic energies; reactants and products apart)

# CCC1=CC1(C)CS

| product | barrier (kJ/mol) | reaction energy (kJ/mol) | kind |
|---|---|---|---|
| CC[C@]12C[C@@]1(C)CS2 | 150 ± 9 | -101 ± 2 |  |
| C=S.CCC1=C(C)C1 | 158 ± 2 | 113 ± 2 |  |
| C=C(CC)C1(C)CS1 | 172 ± 2 | -133 ± 2 |  |
| C=S.CCC1C=C1C | 183 ± 2 | 124 ± 2 |  |
| C=C(C)/C(=C\S)CC | 252 ± 9 | -130 ± 2 |  |
| C/C=C1C=C/1C.CS | 355 ± 2 | 116 ± 2 | loss of methanethiol |

# CC1C=C(F)C1

| product | barrier (kJ/mol) | reaction energy (kJ/mol) | kind |
|---|---|---|---|
| C=C(F)/C=C/C | 143 ± 2 | -47 ± 2 | ring opening |
| C=C(F)/C=C\C | 166 ± 2 | -36 ± 2 | ring opening |
| C[C@@H]1[C@H]2[C@@H](F)[C@H]12 | 351 ± 2 | 84 ± 2 |  |
| F[C@H]1C[C@@H]2C[C@@H]21 | 352 ± 2 | 29 ± 2 |  |
| CC1C=C1CF | 416 ± 2 | 115 ± 2 |  |
| CC1C/C1=C\F | 425 ± 2 | 53 ± 2 |  |

# C=C(F)N(O)S.Cc1cooc1=N

| product | barrier (kJ/mol) | reaction energy (kJ/mol) | kind |
|---|---|---|---|
| C=C(F)N(S)OC1(N)OOC=C1C | 129 ± 4 | -30 ± 4 | addition |
| C=C(F)N(S)O[C@H]1OOC(=N)[C@@H]1C | 212 ± 4 | -57 ± 4 | addition |

# CC(=O)C1(F)CON1

| product | barrier (kJ/mol) | reaction energy (kJ/mol) | kind |
|---|---|---|---|
| C=O.CC(=O)C(=N)F | 161 ± 9 | -130 ± 2 | retro-[2+2] cycloaddition |
| CC(=O)C1=CON1.F | 211 ± 2 | 55 ± 2 | loss of hydrogen fluoride |
| C=C(O)C1(F)CON1 | 306 ± 2 | 38 ± 2 | [1,3] hydrogen shift |